Computed reactions, easiest found (gas phase, electronic energies; products apart; from a machine-learned potential, ±0.6 kcal/mol)

Reactions of CBC(C)CNCO
  C=O.CBC(C)CN   barrier 42.0 kcal/mol, reaction energy 17.6 kcal/mol
  C=NCC(C)BC.O   barrier 55.1 kcal/mol, reaction energy 11.8 kcal/mol
  C=NCO.CBCC   barrier 100.1 kcal/mol, reaction energy 21.6 kcal/mol

* * *

Reactions of CCC(C)(SC)C(=S)S
  C=C.CSC(C)=C(S)S   barrier 53.5 kcal/mol, reaction energy 33.6 kcal/mol
  CCC(C)SC.S=C=S   barrier 73.1 kcal/mol, reaction energy -2.8 kcal/mol
  CSC1(C)CCC1(S)S   barrier 79.6 kcal/mol, reaction energy 11.5 kcal/mol